Easiest reactions found, calculated (electronic energies, gas phase; reactants and products apart)

Reactions of C=CC(Cl)=C(CC)CC
1. C/C=C(CC)\C(Cl)=C/C; barrier 41.4 ± 0.7 kcal/mol; reaction energy -0.9 ± 0.6 kcal/mol
2. CCC1(CC)CC=C1Cl; barrier 45.6 ± 0.6 kcal/mol; reaction energy +8.0 ± 0.6 kcal/mol
3. C/C=C(/Cl)C1(CC)CC1; barrier 64.3 ± 2.1 kcal/mol; reaction energy +7.6 ± 0.6 kcal/mol
4. C=C(CC)/C(Cl)=C\CC; barrier 73.6 ± 0.6 kcal/mol; reaction energy +1.8 ± 0.6 kcal/mol
5. C=C=C=C(CC)CC.Cl; barrier 74.5 ± 0.6 kcal/mol; reaction energy +37.6 ± 0.6 kcal/mol
6. CCC1=C(Cl)C(C)CC1; barrier 96.0 ± 0.7 kcal/mol; reaction energy -17.6 ± 0.6 kcal/mol
Reactions of BrC#CC1=CC1.Cc1nccn1O
1. Cc1nccn1OC(Br)=C=C1CC1; barrier 50.1 ± 0.9 kcal/mol; reaction energy -33.5 ± 0.9 kcal/mol
2. CC1=N[C@H]2[C@@H](C(Br)=C=C3C[C@@H]32)N1O; barrier 62.8 ± 2.2 kcal/mol; reaction energy +16.3 ± 2.2 kcal/mol